Isomers by computed energy, kJ/mol (gas phase, no zero-point energy; best shapes found; ±1.5 kJ/mol)

CC#CC1CCC=C1C < C/C=C1\[C@@H]2CC=C[C@]12C < C=C=C1[C@@H]2CCC[C@]12C
0, 30, 71